Computed reactions, easiest found (gas phase, no zero-point energy; relative to separate molecules; ±0.8 kcal/mol)

{
 "reactant": "CC1(CO)OP1.ClC1(Cl)C=C1",
 "reactions_kcal_mol": [
  {
   "product": "C[C@]1(CO)OP1[C@@H]1CC1(Cl)Cl",
   "reaction_energy": -49,
   "barrier": 19,
   "type": "addition"
  },
  {
   "product": "C[C@]1(CO[C@H]2CC2(Cl)Cl)OP1",
   "reaction_energy": -34,
   "barrier": 42,
   "type": "addition"
  },
  {
   "product": "C[C@]1(CO[C@@H]2CC2(Cl)Cl)OP1",
   "reaction_energy": -33,
   "barrier": 43,
   "type": "addition"
  }
 ]
}